Calculated relative energies of isomers, kcal/mol (gas phase, no zero-point energy; best shapes found)

C/C(C(=O)Cl)=C(\Br)C=O  0
C[C@@]1(Cl)C(=O)C(=O)[C@H]1Br  11 ± 1
C/C(Cl)=C(/Br)C(=O)C=O  12 ± 1
CC(Cl)(C=O)C(Br)=C=O  13 ± 1
C[C@@]1(Cl)[C@@H]2OC(=O)[C@@]21Br  22 ± 1

CC/N=C(\Br)C(NC)=C(C)C  0
CC/N=C/C(=N\C)C(C)(C)Br  1 ± 1
CC/N=C\C(=N\C)C(C)(C)Br  9 ± 1
CCN=C=C(NC)C(C)(C)Br  11 ± 1

CCC1=NC=C(CO)CC1  0
C=C(/C=N/C(=C)CC)CO  19 ± 1
C=C(CO)C1CC(CC)=N1  26 ± 1

FPC1=NSS1  0
F/P=C(/S)N=S  21 ± 2
F[PH]#CN=S=S  26 ± 1